Loss of methane, calculated barrier and reaction energy (electronic energies, gas phase; products apart; closed-shell steps only; machine-learned potential)

barrier, reaction energy in kcal/mol
CS/C(=C\S)CP(C)O>>C.CP(O)CC(=S)C=S  59.5 ± 0.6  15.1 ± 0.6
CC/C(=C\SC)N(C)C>>C.C/C=C(\C=S)N(C)C  66.7 ± 2.1  18.3 ± 0.6
CSC(=C=N)C1=NCCCC1>>C.N#CC(=S)C1=NCCCC1  69.8 ± 0.8  -2.6 ± 0.8
CNCNC(C)O>>C.CNCNC=O  78.9 ± 0.5  -4.9 ± 0.5
COCC1(C)CNN1>>C.COCC1=NNC1  88.7 ± 2.1  14.1 ± 0.6
C=CCC(=O)[C@H](Cl)[SiH2][C@@H](C)O>>C.C=CCC(=O)C(Cl)[SiH2]C=O  89.8 ± 2.1  17.1 ± 0.8